Calculated relative energies of isomers, kcal/mol (gas phase, electronic energies; best shapes found; ±0.6 kcal/mol)

CC1=NC=CC1(C)F < CC1=NC/C1=C(\C)F < C=C(F)C1CN=C1C < C=C(F)C1(C)C=CN1 < C[C@]1(F)[C@@H]2C=N[C@@]21C < C[C@@]1(F)N2C=C[C@]21C
0.0, 20.3, 22.2, 34.1, 42.9, 46.7